Calculated relative energies of isomers, kJ/mol (gas phase, no zero-point energy; best shapes found; from a machine-learned potential, ±3 kJ/mol)

| isomer | energy |
|---|---|
| CC12CBSN1N=CN2 | 0 |
| CC12C[BH-](N=CN1)[S+]=N2 | 3 |
| CC12CBSN1N[C]N2 | 100 |
| CC1=[N+]([N-]C=N)SBC1 | 103 |
| CC12CBS[NH+]1N=C[N-]2 | 162 |